Calculated reactions, lowest barriers found (gas phase, no zero-point energy; reactants and products apart; closed-shell steps only; machine-learned potential)

product, reaction energy, barrier (kcal/mol)

**C=C/C(CN)=C(/CC)N(C)N**
CCC(=N\C)/C(=C\CN)CN	-23.8 ± 0.8	48.6 ± 2.1

**CN(C)C.O=C(F)CCCO**
C=O.CCC(=O)F.CN(C)C	+18.8 ± 0.8	60.0 ± 0.8

**C=C/C(C)=C(\O)C(=O)CC**
C/C=C(/C)C(=O)C(=O)CC	-6.0 ± 0.4	30.3 ± 0.4
C=C[C@@]1(C)C(=O)[C@]1(O)CC	+32.3 ± 0.4	38.4 ± 0.4

**C=P.O=C(O)CC(=O)F**
CPOC(=O)CC(=O)F	-33.4 ± 0.6	13.1 ± 0.6
CPO/C(F)=C/C(=O)O	-15.0 ± 0.6	27.0 ± 0.6
O=C(O)CC(=O)CPF	-36.0 ± 0.6	34.8 ± 0.7
O=C(O)/C=C(\F)OCP	+5.2 ± 0.6	38.3 ± 0.6
C=PC(O)(F)CC(=O)O	-8.3 ± 0.6	42.8 ± 0.6
C=PF.O=CCC(=O)O	-11.4 ± 0.6	49.7 ± 0.7
CPC(C(=O)O)C(=O)F	-28.6 ± 0.6	61.2 ± 0.6

**CN1CNCOC1O**
CNCNCOC=O	-0.7 ± 0.6	37.1 ± 0.6
CN(C=O)CNCO	-9.1 ± 0.6	39.1 ± 0.6
C=NCN(C)C(O)O	+11.7 ± 0.6	54.5 ± 0.6
C=NCOC(O)NC	+15.2 ± 0.6	60.0 ± 0.6

**C=C1C(C)=NOCC1C**
C=C(C(C)=N)C(C)C=O	-25.2 ± 0.6	57.5 ± 2.1
C=C1C(C)=NCC1CO	-29.3 ± 0.6	78.2 ± 2.1
CC1=NOC[C@@H]2C[C@]12C	+7.7 ± 0.6	78.8 ± 2.1
C=C(C)C(=C)C(C)N=O	+27.5 ± 0.6	91.3 ± 0.6

**C#C/C=C(\C)O.OC#COC=S**
C=C(/C=C(\C)O)C(=C=O)OC=S	-71.8 ± 0.8	14.2 ± 0.8
C[C@@]1(O)C=C=CS[C@H]1OC#CO	-7.5 ± 0.8	23.4 ± 0.8
CC1(O)C=C=CC(OC=S)=C1O	-49.9 ± 0.8	28.4 ± 0.8
CC1(O)C=C=CC(O)=C1OC=S	-45.8 ± 0.8	29.5 ± 0.8
C#CC(C(=C)O)/C(=C/O)OC=S	-51.0 ± 0.8	35.2 ± 0.9
C=C=CC(C)(O)C(=S)OC#CO	-21.7 ± 0.8	53.7 ± 0.8

**N.O=C(F)Cc1cccs1**
F.NC(=O)Cc1cccs1	-8.6 ± 0.7	25.6 ± 0.7
NC(O)(F)Cc1cccs1	-6.5 ± 0.7	34.3 ± 0.7
NC1(CC(=O)F)C=CCS1	+1.1 ± 0.7	58.9 ± 0.7
N[C@@H]1C=C[C@@H](CC(=O)F)S1	+2.8 ± 0.7	59.2 ± 0.7
NC1(CC(=O)F)CC=CS1	+2.3 ± 0.7	64.1 ± 0.7
NC1C=C(CC(=O)F)SC1	+4.0 ± 0.7	65.7 ± 0.7

**C=[N+](C)[O-].O=C(F)Cc1ccco1**
CN(O)Cc1ccoc1CC(=O)F	-24.6 ± 0.9	33.0 ± 0.9

**BO.O=C(F)CF**
OBOC(F)CF	-44.7 ± 0.5	19.1 ± 0.5
FCC1(F)O[BH2-][OH+]1	+10.5 ± 0.5	22.6 ± 0.5
O=CCF.OBF	-37.3 ± 0.5	23.4 ± 0.5
BOC(=O)CF.F	+1.0 ± 0.5	38.4 ± 0.5
BOC(O)(F)CF	-5.1 ± 0.5	41.5 ± 0.5

**CONC(N)C(C)=O**
COC(C)=O.N=CN	-42.5 ± 0.6	49.6 ± 0.6
CC(=O)C(=N)N.CO	-32.6 ± 0.6	57.0 ± 0.6
CC(=O)C=N.CON	+20.0 ± 0.6	58.1 ± 0.6

**O=C(O)CC(=O)F.Oc1ccccc1**
O=C(O)C[C@@](O)(F)[C@@H]1C=CC=CC1=O	+6.2 ± 1.0	26.1 ± 1.0
O=C(O)C[C@@](O)(F)[C@H]1C=CC=CC1=O	+9.1 ± 1.0	30.6 ± 1.0
O=C(F)CC(O)(O)C1C=CC=CC1=O	+14.0 ± 1.0	32.4 ± 1.0
O=C(O)C[C@@H](F)O[C@@H]1C=CC=CC1=O	+27.7 ± 1.0	68.0 ± 1.0